Isomers, calculated energies in kcal/mol (gas phase, no zero-point energy; best shapes found; ±0.6 kcal/mol)

isomer,energy
CCC(C)(O)SC(C)=O,0.0
CC(=O)[C@@H](C)[C@](C)(O)S,7.7
CC1[C@](C)(O)S[C@@]1(C)O,13.3

isomer,energy
CC1(S)NCCCN1,0.0
C/C(S)=N/CCCN,6.8
C=C(S)NCCCN,16.3

isomer,energy
C=C=C(Cl)/C(=C/N)CC,0.0
C=C=C(Cl)/C(=C\N)CC,1.2
C=C=C(Cl)C(C=N)CC,3.5

isomer,energy
FC(F)(F)CN=C=S,0.0
FCC(F)(F)N=C=S,10.0
FC(F)(F)/C=N/C=S,22.5
FC(F)(F)CC1=NS1,34.7
FC(F)(F)C1N=C1S,35.3